Isomers by computed energy, kJ/mol (electronic energies, gas phase; best shapes found; machine-learned potential)

isomer,energy
C/N=C/CSC=O,0
C=NC(C=O)CS,45 ± 2
C=N[C@@H]1CS[C@H]1O,56 ± 2

---

isomer,energy
CC(C)C(=S)Cl,0
CCCC(=S)Cl,5 ± 2
C[C@@H]1C[C@@]1(S)Cl,61 ± 2

---

isomer,energy
C[C@@H]1CC(=S)[C@H]2O[C@@H]1CCS2,0
CC[C@H]1OC(=S)C(=S)C[C@H]1C,29 ± 3
C[C@H]1/C=C\CS[C@H](O)C(=S)C1,51 ± 3
C/C1=C/CCSC(O)C(=S)C1,57 ± 3
C=C[C@H]1O[C@@H](S)C(=S)C[C@H]1C,87 ± 3

---

isomer,energy
c1cn[nH]n1,0
C1=NN2NC12,344 ± 1
C1=CN2NN12,429 ± 1
C1=C[NH+]2[N-]N12,586 ± 2

---

isomer,energy
CC/N=C1/C=NCC1,0
C=C/N=C\C=N\CC,93 ± 2
C/C=N\C=C=NCC,121 ± 2

---

isomer,energy
C=C(C=N)C(=C)CO,0
C=C=C(/C=C\N)CO,60 ± 2
C=C=C(/C=C/N)CO,67 ± 2
C=C1C(CO)=CC1N,69 ± 2
C=C1[C@@H](N)C[C@@]12CO2,107 ± 2
NC1=C[C@@]2(CO)C[C@@H]12,112 ± 2
C=C1[C@@H](CO)[C@@H]2N[C@H]12,130 ± 2
CC1=C(CO)C=C1N,173 ± 2

---

isomer,energy
NC1=C[C@@H](F)C[C@@H]1Cl,0
N[C@]1(Cl)C=C[C@@H](F)C1,22 ± 2
N[C@@]12C[C@H](F)[C@@H]1[C@@H]2Cl,159 ± 2

---

isomer,energy
O=C1C[C@]2(F)CO[C@H]1CO2,0
O=C1C[C@H]2OC[C@]1(CF)O2,18 ± 3
O=C1/C(=C/F)COC1CO,52 ± 3
O=C1[C@@H]2CO[C@@]1(CF)CO2,85 ± 3
OC1=C2COC1(CF)CO2,380 ± 3

---

isomer,energy
C=C(Cl)/C(CC)=N\SC,0
C=C(Cl)/C(=C/C)NSC,26 ± 3
CC/C(Cl)=C(/CC)N=S,43 ± 9
CSN1/C(=C(/C)Cl)C1C,108 ± 3

---

isomer,energy
C=C/C(=C\C)C[SiH2]CC,0
CC[SiH2]CC1=CCC1C,29 ± 3
CCCC=C=C[SiH2]CC,45 ± 3
CC[Si@@H]1C[C@]12CC[C@H]2C,73 ± 3